Computed reactions and their energies (gas phase, no zero-point energy; products apart, ions in contact; ±2 kJ/mol)

reaction, reaction energy (kJ/mol)
C[C@H](N)C[C@@](C)(O)Cl >> CC(=O)CC(C)N.Cl  51
C[C@H](N)C[C@@](C)(O)Cl >> C/C(O)=C\C(C)[NH3+].[Cl-]  62
C[C@H](N)C[C@@](C)(O)Cl >> C[C@H](N)[C@@H](Cl)[C@H](C)O  32
C[C@H](N)C[C@@](C)(O)Cl >> C/C(Cl)=C\C(C)N.O  99
C[C@H](N)C[C@@](C)(O)Cl >> C=C(Cl)CC(C)N.O  97
C[C@H](N)C[C@@](C)(O)Cl >> C.CC(N)CC(=O)Cl  42
C[C@H](N)C[C@@](C)(O)Cl >> CC(=O)Cl.CC(C)N  56
C/C=N/C=C\O >> C/C=[NH+]/C=C\[O-]  54
C/C=N/C=C\O >> CC/N=C\C=O  28
C/C=N/C=C\O >> C[C@H]1N=C[C@H]1O  66
C/C=N/C=C\O >> C=CN/C=C\O  40
C/C=N/C=C\O >> C=C/N=C\CO  62